Loss of ethylene: 12 computed examples (electronic energies, gas phase; products apart; closed-shell steps only; ±0.6 kcal/mol)

reaction energy, barrier in kcal/mol
CCC(C)(C)/N=C(\C)OC → C=C.COC(C)N=C(C)C: 32.9, 67.8
C/C=C/N(S)CC → C=C.CC/C=N\S: 17.5, 58.9
CC/N=C1/N=C(C)CN1C → C=C.CC1=NC(=N)N(C)C1: 13.2, 67.3
C/C=C/N(S)CC → C=C.CC/C=N/S: 17.0, 56.7
CCN1C=C(C)C1=O → C=C.CC1C=NC1=O: 20.0, 56.0
CCC(C)(/N=C\F)N(C)C → C/C(=N\[CH-]F)[NH+](C)C.C=C: 73.1, 74.7
CC[C@H](C)C(=O)[C@H](N)CC → C/C=C(/O)C(N)CC.C=C: 36.2, 66.8
CCN=C=O → C=C.N#CO: 44.8, 61.2
CC/C(=N\CBr)C(=N)O → C=C.NC(O)=C=NCBr: 60.6, 79.5
C=CC(=O)N(CC)CO → C=C.C=CC(=O)NCO: 19.9, 84.1
O=CC#COCCP → C=C.O=C=C(P)C=O: -23.1, 50.7
CCN/N=C(\N)OCC → C=C.CCNNC(N)=O: 5.3, 47.1